Computed activation energies (gas phase, electronic energies)

CCC(=[S:1])[CH2:2][PH2:3] → CCC([S:1][PH2:3])=[CH2:2] ([1,3] shift of a group): broken C2–P3; formed S1–P3; barrier 45 ± 1 kcal/mol

CC[C:1](C[PH2:3])=[S:2] → CC[C:1]1([SH:2])C[PH:3]1 (rearrangement): broken P3–H4; formed C1–P3, S2–H4; barrier 49 ± 2 kcal/mol

C[CH2:1]C(CP)=[S:2] → C/[CH:1]=C(\CP)[SH:2] (rearrangement): broken C1–H3; formed S2–H3; barrier 58 ± 1 kcal/mol

CCC(=[S:1])[CH2:2]P → CC/C([SH:1])=[CH:2]/P ([1,3] hydrogen shift): broken C2–H3; formed S1–H3; barrier 59 ± 1 kcal/mol

PC[C:2](C[CH3:1])=[S:3] → PC[C:2]1([SH:3])C[CH2:1]1 (rearrangement): broken C1–H4; formed C1–C2, S3–H4; barrier 75 ± 2 kcal/mol